[3,3] sigmatropic shift, calculated reaction energy and barrier (electronic energies, gas phase)

(reaction energy, barrier; kJ/mol)
- C=C=C[C@](C)(O)[C@@H](C)N=C → C=C(/C=C(\C)O)C/N=C/C: -75 ± 3, 121 ± 3
- C=C/C(=C(\N)Br)C1NC1=C → C=CC1=CC(=N)CC1(N)Br: -217 ± 3, 153 ± 9
- C=C1O[C@H]2C[C@@H]1C=N2 → O=C1C[C@H]2N=CC[C@@H]12: -39 ± 2, 133 ± 2
- C=CC1=CC1CC#N → C=C=NC1C=C1C=C: 121 ± 2, 225 ± 2
- CN(N=S)C(O)(Cl)C#N → C/N=N\SN=C=C(O)Cl: 152 ± 3, 228 ± 3
- C=CC(C)O/C(N)=C/C(=C)C → C=C(C)C(C/C=C/C)C(N)=O: -127 ± 3, 83 ± 3